Loss of methane, calculated reaction energy (electronic energies, gas phase; products apart; closed-shell steps only; machine-learned potential)

(reaction energy; kJ/mol)
CCC1=C(C)CCC(C)=C1C → C.C=C1CCC(C)=C(C)C1=C: 73 ± 2
CO[Si](C)(S)SC → C.CO[Si](=S)SC: 71 ± 2
CCOCCO → C.C1COCO1: 46 ± 1
CCC1=C(S)C(N)CO1 → C.C=C1OCC(N)C1=S: 80 ± 3
COC(=C(N)N)C(C)C → C.C/C=C(/OC)C(=N)N: 30 ± 3
CC(S)/C(F)=N\O → C.O=N/C(F)=C\S: 153 ± 2
CN(C)C#CC(C)(N)N → C.CN(C)C#CC(=N)N: 13 ± 3
CCSCC(C)(N)N → C.CCSCC(=N)N: 23 ± 2
BCC(C)(O)O → BCC(=O)O.C: -15 ± 2